Computed reactions and barriers (electronic energies, gas phase; reactants and products apart; closed-shell steps only)

reactant: FP[CH:2]=[O:1].NC(F)(Cl)C[OH:3]
product: N[C@](F)(Cl)C[O:3][C@@H:2](PF)[OH:1]
bonds: broken O3–H4; formed O1–H4, C2–O3
barrier: 36.0 ± 0.7 kcal/mol
reaction energy: -11.2 ± 0.7 kcal/mol

reactant: C[S:1][C@@H:2](C(=S)[C@H](O)CN)[OH:3]
product: C[SH:1].NCC(O)C(=S)[CH:2]=[O:3]
bonds: broken S1–C2, O3–H4; formed S1–H4
barrier: 52.6 ± 0.7 kcal/mol
reaction energy: 15.7 ± 0.7 kcal/mol

reactant: CS[C@H](O)C(=[S:1])[C@H:2](O)CN
product: CSC(O)/C([SH:1])=[C:2](\O)CN
bonds: broken C2–H3; formed S1–H3
barrier: 61.8 ± 0.7 kcal/mol
reaction energy: -3.9 ± 0.7 kcal/mol

reactant: CS[C@H](O)[C:1]([C@H](O)C[NH2:3])=[S:2]
product: CS[C@H](O)[C@@H:1]1[C@H](O)C[NH:3][S:2]1
bonds: broken N3–H4; formed C1–H4, S2–N3
barrier: 66.7 ± 0.7 kcal/mol
reaction energy: -4.9 ± 0.7 kcal/mol

reactant: CB(O)[B:3](C)[CH3:4].CPN(C)[CH:2]=[CH2:1]
product: CPN(C)[CH:2]([CH2:1][CH3:4])[B:3](C)B(C)O
bonds: broken B3–C4; formed C1–C4, C2–B3
barrier: 30.6 ± 0.8 kcal/mol
reaction energy: -13.5 ± 0.8 kcal/mol

reactant: CB(O)B(C)[CH3:3].CPN(C)[CH:2]=[CH2:1]
product: CPN(C)[CH:2]([CH3:1])[CH2:3]B(C)B(C)O
bonds: broken C3–H4; formed C1–H4, C2–C3
barrier: 51.7 ± 0.8 kcal/mol
reaction energy: -15.9 ± 0.8 kcal/mol

reactant: C=[C:3](C#[C:4]C)[O:2]C(O)=[CH2:1]
product: C=[C:3]=C=[C:4](C)[CH2:1]C(O)=[O:2]
bonds: broken O2–C3; formed C1–C4
barrier: 26.2 ± 0.4 kcal/mol
reaction energy: -26.6 ± 0.4 kcal/mol

reactant: C=[C:1]([OH:2])[O:3]C(C#CC)=[CH2:4]
product: C=[C:1]=[O:2].CC#CC(=[O:3])[CH3:4]
bonds: broken C1–O3, O2–H5; formed C4–H5
barrier: 30.1 ± 0.4 kcal/mol
reaction energy: -2.3 ± 0.4 kcal/mol

reactant: C=C(C#CC)[O:3][C:1](=C)[OH:2]
product: C=C(C#CC)[OH:3].C=[C:1]=[O:2]
bonds: broken C1–O3, O2–H4; formed O3–H4
barrier: 45.9 ± 0.4 kcal/mol
reaction energy: 7.8 ± 0.4 kcal/mol

reactant: C=C(C#CC)OC(=[CH2:1])[OH:2]
product: C=C(C#CC)OC([CH3:1])=[O:2]
bonds: broken O2–H3; formed C1–H3
barrier: 50.7 ± 0.4 kcal/mol
reaction energy: -25.6 ± 0.4 kcal/mol

reactant: CC#CC([O:3][C:2](O)=[CH2:1])=[CH2:4]
product: CC#CC(=[O:3])[CH3:4].O[C:2]#[CH:1]
bonds: broken C1–H5, C2–O3; formed C4–H5
barrier: 63.1 ± 0.4 kcal/mol
reaction energy: 31.3 ± 0.4 kcal/mol

reactant: C=C(/C=[N:1]\[CH3:2])SC
product: C=C([CH-][NH+:1]=[CH2:2])SC
bonds: broken C2–H3; formed N1–H3
barrier: 67.4 ± 0.5 kcal/mol
reaction energy: 22.3 ± 0.5 kcal/mol

reactant: N#C[C@H]1C[C@H]2C[C@:1]1([NH2:2])/[C:3]2=[N:4]\[Cl:5]
product: N#C[C@H]1C[C@H]([C:3]#[N:4])C[C:1]1=[NH:2].[ClH:5]
bonds: broken C1–C3, N2–H6, N4–Cl5; formed Cl5–H6
barrier: 23.1 ± 0.8 kcal/mol
reaction energy: -36.2 ± 0.8 kcal/mol

reactant: N#C[C@H]1C[C@H:1]2[CH2:2][C@:3]1(N)/[C:4]2=N\Cl
product: N#CC(C[CH:1]=[CH2:2])[C:3](N)=[C:4]=NCl
bonds: broken C1–C4, C2–C3
barrier: 45.0 ± 0.8 kcal/mol
reaction energy: 20.8 ± 0.8 kcal/mol

reactant: Cl/N=C1/[C@H]2C[C@H:2](C#[N:1])[C@:3]1([NH2:4])C2
product: Cl/N=C1/C(C[CH:2]=C=[NH:1])C[C:3]1=[NH:4]
bonds: broken C2–C3, N4–H5; formed N1–H5
barrier: 47.2 ± 0.8 kcal/mol
reaction energy: 29.0 ± 0.8 kcal/mol

reactant: CP(C)/[CH:1]=[O+:2]/[C:3](C)=[O:4]
product: CP(C)[C:1](=[O:2])[C:3](C)=[OH+:4]
bonds: broken C1–H5, O2–C3; formed C1–C3, H5–O4
barrier: 63.0 ± 0.6 kcal/mol
reaction energy: 12.7 ± 0.6 kcal/mol

reactant: CP(C)/C=[O+]/C([CH3:1])=[O:2]
product: CP(C)/C=[O+]/C(=[CH2:1])[OH:2]
bonds: broken C1–H3; formed O2–H3
barrier: 81.0 ± 0.6 kcal/mol
reaction energy: 22.4 ± 0.6 kcal/mol

reactant: BrC(/C=[CH:4]/Br)=[CH2:3].C[C:1](C)=[C:2](F)Cl
product: C[C:1]1(C)[C@:2](F)(Cl)[CH2:3]C(Br)=C[C@H:4]1Br
bonds: formed C1–C4, C2–C3
barrier: 25.1 ± 0.8 kcal/mol
reaction energy: -50.2 ± 0.9 kcal/mol

reactant: C=C(Br)/[CH:3]=[CH:4]/Br.CC([CH3:1])=[C:2](F)Cl
product: C=C(Br)[C@@H:3]([C@@:2](F)(Cl)C(C)=[CH2:1])[CH2:4]Br
bonds: broken C1–H5; formed C2–C3, H5–C4
barrier: 39.7 ± 0.8 kcal/mol
reaction energy: -22.7 ± 0.8 kcal/mol

reactant: C[C@@:1]12CNS[N:2]1[C@@H:3]2[Br:4]
product: C[C:1]1([Br:4])CNS[N:2]=[CH:3]1
bonds: broken C1–N2, C3–Br4; formed C1–Br4
barrier: 22.9 ± 2.1 kcal/mol
reaction energy: -23.0 ± 0.6 kcal/mol

reactant: C[C@@:1]12CN[S:2][N:3]1[C@@H:4]2Br
product: C[C:1](CN[S-:2])=[N+:3]=[CH:4]Br
bonds: broken C1–C4, S2–N3
barrier: 48.9 ± 0.6 kcal/mol
reaction energy: 20.3 ± 2.1 kcal/mol

reactant: C[C@@:1]12CNSN1[C@@H:2]2Br
product: C[C:1]1=[N+]([CH-:2]Br)SNC1
bonds: broken C1–C2
barrier: 59.9 ± 2.1 kcal/mol
reaction energy: 27.4 ± 0.6 kcal/mol

reactant: CC[C:1](C)([CH2:2]C)[CH2:3]N=[C:4]=O
product: CC/[C:1](C)=[CH:2]/C.O=[CH:4]N=[CH2:3]
bonds: broken C1–C3, C2–H5; formed C4–H5
barrier: 72.2 ± 0.7 kcal/mol
reaction energy: 44.0 ± 0.7 kcal/mol

reactant: CC[C:1](CC)([CH3:2])[CH2:3]N=[C:4]=O
product: CC[C:1](CC)=[CH2:2].O=[CH:4]N=[CH2:3]
bonds: broken C1–C3, C2–H5; formed C4–H5
barrier: 73.8 ± 0.7 kcal/mol
reaction energy: 45.2 ± 0.7 kcal/mol

reactant: CCC(CC)(C[N:2]=[C:3]=O)[CH3:1]
product: CCC1(CC)C[NH:2][C:3](=O)[CH2:1]1
bonds: broken C1–H4; formed C1–C3, N2–H4
barrier: 90.3 ± 0.7 kcal/mol
reaction energy: -9.9 ± 0.7 kcal/mol

reactant: CCC(C)(C[CH3:1])C[N:2]=[C:3]=O
product: CCC1(C)C[CH2:1][N:2]([CH:3]=O)C1
bonds: broken C1–H4; formed C1–N2, C3–H4
barrier: 91.5 ± 0.7 kcal/mol
reaction energy: -2.5 ± 0.7 kcal/mol

reactant: CC[C:1](CN=C=O)([CH3:2])[CH2:3]C
product: CC[C:1](CN=C=O)=[CH2:2].C[CH3:3]
bonds: broken C1–C3, C2–H4; formed C3–H4
barrier: 92.9 ± 2.1 kcal/mol
reaction energy: 24.1 ± 0.7 kcal/mol

reactant: NC/C(P1CO1)=[C:1](\[NH2:2])[Cl:3]
product: NCC(P1CO1)=[C:1]=[NH:2].[ClH:3]
bonds: broken C1–Cl3, N2–H4; formed Cl3–H4
barrier: 41.9 ± 0.7 kcal/mol
reaction energy: 24.9 ± 0.6 kcal/mol

reactant: Cl/C(=[C:2](/C[NH2:1])P1CO1)[NH2:3]
product: ClC([CH:2](C[NH2:1])P1CO1)=[NH:3]
bonds: broken N1–H4, N3–H5; formed N1–H5, C2–H4
barrier: 44.0 ± 0.6 kcal/mol
reaction energy: 0.3 ± 0.6 kcal/mol

reactant: NC/C(=[C:1](\N)Cl)[P:2]1O[CH2:3]1
product: NCC1=[P:2]O[CH2:3][C:1]1(N)Cl
bonds: broken P2–C3; formed C1–C3
barrier: 56.4 ± 0.7 kcal/mol
reaction energy: -19.0 ± 0.6 kcal/mol

reactant: NC/C(=[C:1](\N)Cl)[P:2]1[CH2:3][O:4]1
product: NC/C([CH:1](N)Cl)=[P:2]/[CH:3]=[O:4]
bonds: broken P2–O4, C3–H5; formed C1–H5
barrier: 64.9 ± 0.6 kcal/mol
reaction energy: 7.5 ± 0.6 kcal/mol

reactant: NC/C(=C(/Cl)[NH2:1])[P:2]1C[O:3]1
product: NC/C(C(Cl)=[NH:1])=[P:2]/C[OH:3]
bonds: broken N1–H4, P2–O3; formed O3–H4
barrier: 70.8 ± 0.8 kcal/mol
reaction energy: 10.6 ± 0.6 kcal/mol

reactant: N=[C:1]1N=C[CH:2]1C(=S)SN=O
product: N=[C:1]=N/C=[CH:2]/C(=S)SN=O
bonds: broken C1–C2
barrier: 26.0 ± 0.7 kcal/mol
reaction energy: -12.4 ± 0.7 kcal/mol

reactant: N=[C:1]1N=C[CH:2]1C(=S)SN=O
product: N=[C:1]=N/C=[CH:2]\C(=S)SN=O
bonds: broken C1–C2
barrier: 29.7 ± 0.7 kcal/mol
reaction energy: -10.3 ± 0.7 kcal/mol

reactant: N=C1N=C[CH:1]1C(=[S:2])[S:3]N=[O:4]
product: N=C1N=C/[C:1]1=C1/[S:2]/[S:3]1=N/[OH:4]
bonds: broken C1–H5; formed S2–S3, O4–H5
barrier: 39.0 ± 0.7 kcal/mol
reaction energy: 30.3 ± 0.7 kcal/mol

reactant: O=NSC([CH:5]1[C:2](=[NH:1])[N:3]=[CH:4]1)=[S:6]
product: O=NS/C(=[CH:5]/[C:2]#[N:1])[SH:6].[N:3]#[CH:4]
bonds: broken N1–H7, C2–N3, C4–C5; formed S6–H7
barrier: 51.4 ± 0.8 kcal/mol
reaction energy: -10.1 ± 0.7 kcal/mol

reactant: N=[C:1]1[N:2]=[CH:3][CH:4]1C(=S)SN=O
product: N=[C:1]=[CH:4]C(=S)SN=O.[N:2]#[CH:3]
bonds: broken C1–N2, C3–C4
barrier: 57.8 ± 2.1 kcal/mol
reaction energy: 5.9 ± 0.7 kcal/mol

reactant: O=NSC(=S)C1C=[N:3][C:2]1=[NH:1]
product: O=NSC(=S)C(C=[NH:3])[C:2]#[N:1]
bonds: broken N1–H4, C2–N3; formed N3–H4
barrier: 74.3 ± 0.8 kcal/mol
reaction energy: -15.3 ± 0.7 kcal/mol